Isomers by computed energy, kJ/mol (gas phase, no zero-point energy; best shapes found)

C=C/C(C)=C1\C(=C)OC1=N < C=C=C(C)C(=C=N)C(C)=O < C=C=C(C)/C=C(\C)OC#N < C=C=C(C)C1=C(C)OC1=N
0, 30 ± 3, 68 ± 3, 71 ± 3

C/C=N/CC(=O)F < C[C@H]1N=C[C@H](F)O1 < C=CNCC(=O)F < C/C=[NH+]/C=C(\[O-])F < C/C=N/C=C(/O)F
0, 17 ± 2, 20 ± 2, 60 ± 2, 85 ± 2

C=CC(=O)C(=O)NO < C=CC1(O)ONC1=O < C=CC(=O)C1(O)NO1 < C=CC1(O)ON=C1O < C=C/C(O)=C(/[O-])[NH+]=O
0, 81 ± 2, 84 ± 2, 112 ± 2, 120 ± 9

C/N=C\C(=N)C(=N)N < CN/C=C1/NNC1=N < C/N=C\C1=C(N)NN1 < C/N=C\[C-]1[NH+]=NC1N < C/N=C\C1[N-]NC1=[NH2+] < C[N-]/C=C1\N[NH2+]C1=N
0, 151 ± 2, 185 ± 2, 251 ± 2, 286 ± 2, 307 ± 2